[R]C[Si](C)(C)Cl with hydrogen fluoride: computed barriers against R (gas phase, no zero-point energy; reactants and products apart; lowest routes found; from a machine-learned potential, ±2 kJ/mol)

R = 2-hydroxyethyl: C[Si](C)(Cl)CCCO.F → C.C[Si](F)(Cl)CCCO

barrier, reaction energy (kJ/mol)
fluoromethyl: 152, -149
oxiranyl: 150, -150
2-hydroxyethyl: 155, -150
aminomethyl: 147, -155
chloro: 159, -143